Calculated reaction energies (gas phase, no zero-point energy; ±2 kJ/mol)

reaction, reaction energy (kJ/mol)
C=C/C(C)=C\CN >> C/C=C(C)\C=C\N  -32
C=C/C(C)=C\CN >> CC1=CCC1CN  +33
C=C/C(C)=C\CN >> CC1=CCNCC1  -56
C=C/C(C)=C\CN >> C=C/C(C)=[C-]\C[NH3+]  +288